Computed reactions, easiest found (gas phase, electronic energies; products apart)

reaction, barrier, reaction energy (kcal/mol)
NOC(Cl)C(N)(O)O >> N.NOC(Cl)C(=O)O  36.3 ± 0.6  3.4 ± 0.6
NOC(Cl)C(N)(O)O >> NOC(Cl)C(N)=O.O  38.8 ± 0.6  -1.2 ± 0.6
NOC(Cl)C(N)(O)O >> N=C(O)C(Cl)ON.O  53.9 ± 0.6  10.7 ± 0.6
NOC(Cl)C(N)(O)O >> N.NC(O)(O)C(=O)Cl  69.9 ± 0.6  -35.6 ± 0.6
N=C(CN)ONC=S >> NCC(=[NH2+])O/N=C\[S-]  16.9 ± 0.6  1.8 ± 0.6
N=C(CN)ONC=S >> N=CSNC(=O)CN  38.9 ± 0.6  -38.9 ± 0.6
N=C(CN)ONC=S >> NCC(=O)NNC=S  46.4 ± 2.1  -34.2 ± 0.6
N=C(CN)ONC=S >> N=C=S.NCC(N)=O  47.4 ± 0.6  -48.5 ± 0.6